Loss of hydrogen fluoride, calculated barrier and reaction energy (gas phase, no zero-point energy; products apart; closed-shell steps only; from a machine-learned potential)

barrier, reaction energy in kJ/mol
- C/[O+]=C(/CC(F)F)O[B-](F)(F)F → C/[O+]=C(/C=C/F)O[B-](F)(F)F.F: 294 ± 4, 83 ± 4
- CNC(=O)CCF → C=CC(=O)NC.F: 251 ± 2, 53 ± 2
- C=C(NCF)SC=O → C=NC(=C)SC=O.F: 223 ± 2, 77 ± 2
- O=C(CC(F)F)NCOC(F)(F)F → F.O=C(/C=C\F)NCOC(F)(F)F: 290 ± 4, 98 ± 4
- CN(CF)CNCF → C=NCN(C)CF.F: 179 ± 2, 65 ± 2
- C#CC(F)(CS)C(=C)C → C#C/C(=C/S)C(=C)C.F: 247 ± 3, 24 ± 3
- CC(O)(F)CS → CC(=O)CS.F: 185 ± 2, 54 ± 2
- O=C(CCCl)NCF → C=NC(=O)CCCl.F: 237 ± 2, 102 ± 2
- O=C(CCF)NCC(F)(F)F → F.O=C(CCF)NC=C(F)F: 316 ± 3, 133 ± 3
- O=C1NC(=O)C(C(F)(F)F)N1 → F.O=C1NC(=O)C(=C(F)F)N1: 320 ± 3, 121 ± 3
- CC(N)(F)/C(C=O)=C/O → CC(=N)/C(C=O)=C/O.F: 172 ± 3, 62 ± 3
- C=C(CSC)OOF → C=C(/C=[S+]/C)O[O-].F: 142 ± 9, -66 ± 9
- CCC[C@H](S)[C@@H](F)C(C)=O → CCC/C(S)=C\C(C)=O.F: 286 ± 3, 35 ± 3
- FCC1=CCN=CS1 → C=C1C=CN=CS1.F: 328 ± 2, 18 ± 2
- CC(F)OC#N → C=COC#N.F: 286 ± 2, 87 ± 2